Loss of dimethylamine, calculated (gas phase, no zero-point energy; products apart; closed-shell steps only; ±3 kJ/mol)

(barrier, reaction energy; kJ/mol)
CCPOCNC>>CCP=O.CNC  195  +49
CN(C)[C@](C)(O)O[C@@H](Cl)CS>>C=C(O)OC(Cl)CS.CNC  301  +118
CN(C)CC(C)(C)N>>CC1(C)CN1.CNC  354  +127
CC(CSCN)N(C)C>>C=CCSCN.CNC  287  +87
CN(C)[C@](C)(O)O[C@@H](Cl)CS>>CC(=O)OC(Cl)CS.CNC  175  +7
C/C(=C/N)C(=N)N(C)C>>C/C(C#N)=C/N.CNC  229  +44